Loss of ketene: 4 computed examples (gas phase, no zero-point energy; products apart; closed-shell steps only; ±3 kJ/mol)

reaction energy in kJ/mol
CC(=O)C(C)C#CN → C=C=O.CC=C=CN: 111
C=C(O)C(F)C(=O)C1C=C1 → C=C=O.O/C(=C/F)C1C=C1: 132
CC(=O)N(C)C#CC=N → C=C=O.CNC#CC=N: 166
O=CCO[SiH](O)CO → C=C=O.OC[SiH](O)O: 44